Computed reactions, easiest found (gas phase, no zero-point energy; from a machine-learned potential, ±0.6 kcal/mol)

reaction, barrier, reaction energy (kcal/mol)
CC1=C(F)C(=S)CN1>>CC(=N)/C(F)=C1\CS1  40.7  23.1
CC1=C(F)C(=S)CN1>>C=C1NCC(S)=C1F  77.7  9.3
CC1=C(F)C(=S)CN1>>CC1=NCC(S)=C1F  82.5  0.0
CC1=C(F)C(=S)CN1>>CC1=C(F)C2(S)CN12  90.2  55.7